Calculated reactions, lowest barriers found (electronic energies, gas phase; reactants and products apart; closed-shell steps only)

reaction, barrier, reaction energy (kcal/mol)
BCCN -> [BH2-]=CC[NH3+] | 43 ± 1 | 30 ± 1
BCCN -> C=[NH+][BH2-]C | 64 ± 1 | -10 ± 1
CSCC(CF)N=O -> C/[S+]=C\C(CF)N[O-] | 42 ± 1 | 21 ± 1
CSCC(CF)N=O -> C=C(CSC)N=O.F | 61 ± 1 | 7 ± 1
CSCC(CF)N=O -> CSC/C(CF)=N\O | 62 ± 1 | -20 ± 1
CSCC(CF)N=O -> CSC/C(CF)=N/O | 65 ± 1 | -19 ± 1
CON(C)N=O.S=C=NCBr -> CON(C/C(S)=N\CBr)N=O | 83 ± 1 | -3 ± 1
CC(=O)/[NH+]=C\Cc1ccco1 -> C/C(O)=[NH+]/C=C/c1ccco1 | 20 ± 1 | -10 ± 1
CC(=O)/[NH+]=C\Cc1ccco1 -> C=C(NC(C)=O)C1=[O+]CC=C1 | 72 ± 1 | -4 ± 1
CC#C/C=C/C(C)C -> C=C=C=CCC(C)C | 75 ± 1 | 13 ± 1
B(CC1CCC1)C1CCC1 -> CCC/C=C/BC1CCC1 | 76 ± 1 | -11 ± 1
B(CC1CCC1)C1CCC1 -> C=CCCCBC1CCC1 | 77 ± 1 | -3 ± 1
B(CC1CCC1)C1CCC1 -> C=C(CC)CBC1CCC1 | 79 ± 2 | -7 ± 1